Calculated reactions, lowest barriers found (gas phase, no zero-point energy; products apart; from a machine-learned potential, ±0.7 kcal/mol)

reaction, barrier, reaction energy (kcal/mol)
C/C=C(\C)NOC(C)CN -> CC(=O)CN.CCC(C)=N | 30.1 | -36.3